[R]COC(=O)C=C: calculated barriers against R (electronic energies, gas phase; products apart; closed-shell steps only; lowest routes found; from a machine-learned potential)

R = methylsulfonyl: C=CC(=O)OCS(C)(=O)=O → CC=C=O.CS(=O)(=O)C=O

barrier, reaction energy (kcal/mol)
R = H, 69.1 ± 0.3, 34.7 ± 0.2
R = hydroxymethyl, 67.3 ± 0.3, 28.6 ± 0.3
R = 4-fluorophenyl, 61.2 ± 0.9, 25.6 ± 0.9
R = methylsulfonyl, 61.7 ± 0.7, 33.9 ± 0.7
R = hydroxy, 63.4 ± 0.3, 14.2 ± 0.3
R = cyclobutyl, 68.0 ± 0.4, 29.2 ± 0.4
R = fluoro, 59.9 ± 0.5, 17.2 ± 0.5
R = ethyl, 65.8 ± 0.3, 28.6 ± 0.3
R = allyl, 67.5 ± 0.4, 29.8 ± 0.4
R = trifluoromethoxy, 63.2 ± 0.8, 18.8 ± 0.8
R = aminomethyl, 67.1 ± 0.6, 28.9 ± 0.6
R = phenoxy, 65.4 ± 0.5, 14.8 ± 0.5
R = dimethylphosphino, 64.4 ± 0.6, 28.9 ± 0.6
R = cyanomethyl, 65.6 ± 0.6, 31.6 ± 0.6
R = acetoxy, 65.0 ± 0.4, 23.9 ± 0.4
R = methylthio, 63.3 ± 0.6, 19.1 ± 0.6
R = carbamoyl, 62.1 ± 0.7, 30.3 ± 0.6
R = chloro, 59.8 ± 0.5, 21.9 ± 0.5
R = methoxy, 59.2 ± 0.3, 10.5 ± 0.3
R = methyl, 66.7 ± 0.3, 29.1 ± 0.3
R = carboxymethyl, 69.0 ± 0.4, 31.3 ± 0.4
R = fluoromethyl, 68.8 ± 0.6, 31.8 ± 0.6
R = methylsulfinyl, 61.9 ± 0.6, 30.3 ± 0.6
R = chloromethyl, 66.9 ± 0.6, 31.4 ± 0.6